Loss of hydrogen cyanide, calculated barrier and reaction energy (gas phase, electronic energies; products apart; closed-shell steps only)

barrier, reaction energy in kcal/mol
CC1=C[C@H](C=N)[C@]1(F)Br>>C#N.C[C@H]1C=C[C@]1(F)Br  53.3 ± 0.6  +12.4 ± 0.6
C=NN1C=C1>>C#N.C1=NC1  20.9 ± 0.4  -40.4 ± 0.4
C=NO[Si@H](C)[C@H](C)Br>>C#N.C[C@H](Br)[Si@@H](C)O  58.0 ± 0.6  -30.5 ± 0.6
CC1=C[C@H](C=N)[C@]1(F)Br>>C#N.CC1=CCC1(F)Br  101.4 ± 0.8  +8.7 ± 0.6
CC(=O)C(C=N)B(N)O>>C#N.C/C(O)=C\B(N)O  43.5 ± 0.6  +20.4 ± 0.6
CC1(CC=N)CCO1>>C#N.C=C(C)CCO  56.2 ± 0.6  +2.5 ± 0.6